Computed activation energies (gas phase, electronic energies; closed-shell steps only)

reactant: CC(=C=O)OC1CCCP1
product: C[C@]1(C=O)O[C@H]2CCCP21
barrier: 28.8 ± 2.1 kcal/mol

reactant: CC(=C=O)OC1CCCP1
product: C1=PCCC1.CC(=O)C=O
barrier: 30.8 ± 0.7 kcal/mol

reactant: CC(=C=O)OC1CCCP1
product: C[C@]1(C=O)O[C@H]2C[C@@H]1CP2
barrier: 49.7 ± 2.2 kcal/mol

reactant: CC(=C=O)OC1CCCP1
product: C[C@]1(C=O)O[C@H]2CC[C@@H]1P2
barrier: 49.9 ± 2.1 kcal/mol

reactant: CC(=C=O)OC1CCCP1
product: C1=PCCC1.CC(O)=C=O
barrier: 54.1 ± 0.7 kcal/mol

reactant: CC(=C=O)OC1CCCP1
product: CC(=C=O)O[PH]1=CCCC1
barrier: 62.3 ± 2.1 kcal/mol

---

reactant: CC/C(C)=C(\CC)CN
product: C=C(CC)C(=C)CC.N
barrier: 55.9 ± 0.6 kcal/mol

reactant: CC/C(C)=C(\CC)CN
product: C.C=C(CN)C1(C)CC1
barrier: 98.2 ± 2.1 kcal/mol

reactant: CC/C(C)=C(\CC)CN
product: C=N.CC/C=C(/C)CC
barrier: 101.4 ± 0.6 kcal/mol

reactant: CC/C(C)=C(\CC)CN
product: CC.CCC(C)=C=CN
barrier: 106.3 ± 2.1 kcal/mol

---

reactant: C[C@H]1[C@@H]2OCC[C@@H]2N1C
product: C/C=C/OCC/C=N/C
barrier: 64.0 ± 2.1 kcal/mol

---

reactant: O=CNCC#CO
product: C=C=C(O)OC=N
barrier: 42.8 ± 0.5 kcal/mol

reactant: O=CNCC#CO
product: OC#CC/N=C/O
barrier: 48.0 ± 0.5 kcal/mol

reactant: O=CNCC#CO
product: C=C=C=O.NC=O
barrier: 55.2 ± 0.5 kcal/mol

reactant: O=CNCC#CO
product: C=C=CO.N=C=O
barrier: 59.6 ± 0.6 kcal/mol

reactant: O=CNCC#CO
product: O=C=CCNC=O
barrier: 61.9 ± 0.5 kcal/mol

reactant: O=CNCC#CO
product: O=C=CC/N=C\O
barrier: 75.4 ± 0.5 kcal/mol

reactant: O=CNCC#CO
product: O=C=C1CNCO1
barrier: 88.6 ± 0.5 kcal/mol